Calculated start, saddle point and product (gas phase, no zero-point energy; ±0.6 kcal/mol)

C/N=C(/N)C(C)C#N → CNC(=N)C(C)C#N ([1,3] hydrogen shift)

17
reactant, positions in Å
C -0.15 -2.24 0.49
N 0.96 -1.31 0.60
C 0.76 -0.07 0.42
N 1.82 0.81 0.41
C -0.58 0.56 0.06
C -0.73 0.66 -1.47
C -0.73 1.89 0.67
N -0.80 2.94 1.14
H -0.62 -2.23 -0.50
H -0.93 -2.04 1.23
H 0.22 -3.24 0.67
H 2.68 0.39 0.73
H 1.65 1.74 0.76
H -1.38 -0.06 0.46
H 0.08 1.27 -1.87
H -1.68 1.11 -1.73
H -0.67 -0.33 -1.90

17
transition state, 46.0 kcal/mol above the reactant
C 0.17 -2.24 0.29
N 1.06 -1.10 0.32
C 0.69 0.16 0.47
N 1.73 0.79 0.99
C -0.66 0.73 0.12
C -0.95 0.61 -1.38
C -0.75 2.13 0.54
N -0.81 3.25 0.83
H -0.39 -2.29 -0.65
H -0.53 -2.25 1.12
H 0.78 -3.14 0.34
H 2.15 -0.48 0.84
H 1.85 1.79 0.89
H -1.41 0.17 0.68
H -0.19 1.15 -1.95
H -1.92 1.02 -1.61
H -0.92 -0.44 -1.68

17
product, 0.9 kcal/mol relative to the reactant
C 0.00 -2.10 0.53
N 1.05 -1.11 0.33
C 0.82 0.24 0.49
N 1.77 0.98 0.91
C -0.55 0.70 0.02
C -0.66 0.61 -1.51
C -0.80 2.08 0.45
N -0.98 3.18 0.77
H -0.77 -2.01 -0.23
H -0.47 -2.04 1.52
H 0.44 -3.09 0.43
H 1.94 -1.36 0.72
H 1.50 1.96 0.91
H -1.32 0.08 0.48
H 0.08 1.25 -1.98
H -1.65 0.91 -1.84
H -0.48 -0.42 -1.83

Changing bonds at start, saddle and product (Å; atoms numbered as listed): N4–H12 1.01, 1.34, 2.36; N2–H12 2.42, 1.36, 1.01